Isomers, calculated energies in kJ/mol (gas phase, electronic energies; best shapes found; ±2 kJ/mol)

CCC1OB(C)[SiH2]1 < CCC1([SiH3])OB1C < CC[B-](C)([SiH3])C#[O+] < CCC1(C)OB1[SiH3] < CCC(=O)B(C)[SiH3] < CCC(=[OH+])[B-](C)=[SiH2]
0, 31, 55, 71, 120, 184